Ring opening, calculated (electronic energies, gas phase; from a machine-learned potential)

barrier, reaction energy in kcal/mol
C#CC1=NC(C)(N=O)C1 | C#CC(=C)/N=C(\C)N=O | 37.2 ± 2.1 | -2.9 ± 0.6
C#CN1NC(C)=C1NC | C#C/N=C(\NC)C(C)=N | 17.0 ± 0.6 | -55.3 ± 0.7
CC1NC(F)=C1NO | C/C=C(/NO)C(=N)F | 30.6 ± 0.6 | -24.8 ± 0.6
NC1(F)C=C1C=O | [NH2+]=C(F)C=C=C[O-] | 17.7 ± 0.5 | 5.8 ± 0.5
NCO[C]C1=CC1 | C=CC#COCN | 8.3 ± 0.5 | -52.0 ± 0.5
C#CN1NC(C)=C1NC | C#C/N=C(/NC)C(C)=N | 24.8 ± 0.7 | -56.4 ± 0.7